Computed reactions, easiest found (gas phase, electronic energies; products apart; closed-shell steps only; from a machine-learned potential)

reaction, reaction energy, barrier (kJ/mol)
C=C(NCC)OC(F)CC >> C/C=C/F.CCNC(C)=O  -4 ± 3  203 ± 3
C=C(NCC)OC(F)CC >> C=C.CCC(F)OC(C)=N  42 ± 3  233 ± 3
C=C(NCC)OC(F)CC >> C=C=NCC.CCC(O)F  101 ± 3  270 ± 3
C=C(NCC)OC(F)CC >> C/C=C/F.C=C(O)NCC  104 ± 3  314 ± 3
C=C(NCC)OC(F)CC >> C=C.C=C(N)OC(F)CC  92 ± 3  354 ± 3
C#CCC(CO)OC >> C=C1CC(OC)CO1  -104 ± 1  252 ± 1
C#CCC(CO)OC >> C=C1COC(CO)C1  -133 ± 1  330 ± 8
C#CCC(CO)OC >> C#CCC(=C)OC.O  37 ± 1  331 ± 1
C#CCC(CO)OC >> COC1CC=COC1  -110 ± 1  339 ± 1
C#CCC(CO)OC >> C#CCCOC.C=O  92 ± 1  449 ± 1
CCCCC[SiH](O)CO >> CCCCC[Si](C)(O)O  -236 ± 3  245 ± 3
CCCCC[SiH](O)CO >> CCCCCC[SiH](O)O  -184 ± 3  281 ± 3
CCCCC[SiH](O)CO >> CCCCC.O=[SiH]CO  175 ± 3  285 ± 3
CCCCC[SiH](O)CO >> C=[Si](O)CCCCC.O  108 ± 3  320 ± 3
CCCCC[SiH](O)CO >> CCCCC.O/C=[SiH]\O  225 ± 3  396 ± 3
CCCCC[SiH](O)CO >> C=O.CCCCC[SiH2]O  98 ± 3  438 ± 3
C=C1NC=CN1CN >> C=N.Cc1ncc[nH]1  -19 ± 2  133 ± 2
C=C1NC=CN1CN >> Cc1nccn1CN  -108 ± 2  200 ± 2
C=C1NC=CN1CN >> NCCc1ncc[nH]1  -123 ± 2  205 ± 9
C=C1NC=CN1CN >> C=C1N=CCN1.C=N  90 ± 2  219 ± 2
C=C1NC=CN1CN >> C=C1[N-]CC=[N+]1CN  148 ± 2  263 ± 2
C=C1NC=CN1CN >> C=C1[N-]C=C[NH+]1CN  145 ± 2  330 ± 2
CCC1=C=NCON1 >> C=O.CCC(=N)C#N  -258 ± 3  29 ± 2
CCC1=C=NCON1 >> C=NC#CCC.N=O  104 ± 2  135 ± 2
FC[C@H]1CCS[C@H]1S >> FCC(C=S)CCS  74 ± 2  159 ± 2
FC[C@H]1CCS[C@H]1S >> FCCCCSC=S  34 ± 2  338 ± 2